Calculated relative energies of isomers, eV (gas phase, no zero-point energy; best shapes found; ±0.018 eV)

| isomer | energy |
|---|---|
| O=C1CCO[SiH2]1 | 0.00 |
| C=C([SiH3])OC=O | 1.20 |
| O=C([SiH3])/C=C\O | 1.22 |
| O=C/C=C(/O)[SiH3] | 1.29 |
| O=CCC(=O)[SiH3] | 1.44 |
| O=C([SiH3])/C=C/O | 1.59 |
| O=CCC(O)=[SiH2] | 2.50 |